Computed reactant, transition state and product (electronic energies, gas phase; ±0.6 kcal/mol)

CC(=O)[C@]1([SiH](N)N)CO[C@@H]1N → C/C(O)=C(/COC=N)[SiH](N)N

Reactant (Å):
C -1.692 -0.543 -1.637
C -1.041 -1.256 -0.475
O -1.288 -2.423 -0.247
C -0.067 -0.483 0.353
Si 1.561 -0.093 -0.533
N 2.341 0.950 0.562
N 1.505 0.681 -2.045
C 0.252 -1.059 1.740
O -0.039 0.215 2.361
C -0.641 0.738 1.165
N -2.048 0.893 1.336
H -1.667 0.538 -1.530
H -1.142 -0.800 -2.544
H -2.714 -0.896 -1.747
H 2.178 -1.410 -0.807
H 3.277 1.277 0.402
H 2.096 0.949 1.539
H 1.312 1.659 -2.161
H 1.542 0.184 -2.916
H -0.438 -1.841 2.058
H 1.278 -1.375 1.937
H -0.225 1.713 0.908
H -2.543 0.013 1.391
H -2.464 1.479 0.629

Transition state (Å), 22.5 kcal/mol above it:
C -1.380 -0.883 -1.917
C -1.121 -1.058 -0.439
O -2.066 -1.551 0.250
C 0.088 -0.631 0.147
Si 1.590 0.092 -0.652
N 2.165 1.228 0.507
N 1.479 0.948 -2.125
C 0.310 -1.096 1.566
O -0.013 0.040 2.431
C -0.858 0.810 1.723
N -2.132 0.520 1.676
H -0.905 0.011 -2.313
H -0.970 -1.740 -2.454
H -2.452 -0.855 -2.092
H 2.549 -1.000 -0.962
H 3.066 1.657 0.361
H 2.008 1.059 1.488
H 0.986 1.820 -2.207
H 1.580 0.485 -3.012
H -0.341 -1.928 1.825
H 1.345 -1.344 1.799
H -0.540 1.824 1.514
H -2.342 -0.491 1.434
H -2.711 1.189 1.189

Product (Å), at -12.2 kcal/mol:
C -0.998 -1.495 -2.019
C -0.923 -1.136 -0.570
O -2.061 -1.485 0.059
C 0.151 -0.578 0.047
Si 1.628 0.047 -0.878
N 2.656 0.696 0.340
N 1.059 1.054 -2.147
C 0.193 -0.512 1.545
O -0.023 0.835 2.078
C -1.281 1.214 2.232
N -2.288 0.492 1.938
H -0.052 -1.361 -2.531
H -1.317 -2.534 -2.096
H -1.755 -0.885 -2.512
H 2.465 -0.956 -1.568
H 3.612 0.917 0.117
H 2.285 1.358 1.004
H 0.310 1.707 -1.992
H 1.675 1.371 -2.875
H -0.529 -1.179 2.013
H 1.189 -0.745 1.906
H -1.336 2.216 2.649
H -2.177 -0.913 0.854
H -3.149 0.980 2.148

Changing bonds at start, saddle and product (Å; atoms numbered as listed): C4-C10 1.57, 2.34, 3.17; N11-H23 1.01, 1.06, 1.78; O3-H23 3.19, 1.61, 0.99


N#CC1CO1.[OH-] → N#CC1[CH-]O1.O (hydrogen transfer between molecules)

Reactant (Å):
C -0.218 1.668 -0.109
N -0.251 2.808 -0.325
C -0.189 0.236 0.107
C 0.589 -0.242 1.254
O -0.827 -0.149 1.359
H -0.298 -0.503 -0.797
H 0.979 -1.250 1.184
H 1.136 0.458 1.876
O -0.095 -1.638 -1.792
H -0.859 -1.848 -2.336

Transition state (Å), 5.6 kcal/mol above it:
C -0.538 2.079 -0.241
N -0.542 3.238 -0.241
C -0.519 0.627 -0.278
C 0.386 -0.158 0.597
O -1.075 -0.002 0.856
H -0.801 0.215 -1.241
H 0.754 -1.388 0.137
H 0.922 0.497 1.292
O 1.040 -2.488 -0.369
H 0.338 -3.079 -0.088

Product (Å), at 3.1 kcal/mol:
C -0.565 2.149 -0.223
N -0.606 3.309 -0.201
C -0.484 0.700 -0.295
C 0.464 -0.073 0.567
O -1.043 0.028 0.804
H -0.744 0.321 -1.280
H 0.882 -1.732 0.007
H 0.904 0.642 1.281
O 0.969 -2.698 -0.308
H 0.188 -3.104 0.071

Changing bonds at start, saddle and product (Å; atoms numbered as listed): C4-H7 1.08, 1.36, 1.80; H7-O9 3.19, 1.24, 1.02